Computed reactant, transition state and product (gas phase, electronic energies; machine-learned potential, ±0.6 kcal/mol)

CC(=N)OC(F)(F)F.[Br-] → Br.CC#N.[O-]C(F)(F)F (loss of hydrogen bromide)

Reactant (Å):
C 0.23 0.05 -0.03
C 1.18 -0.05 -1.17
N 0.31 0.65 1.06
O -0.92 -0.72 -0.35
C -1.93 -0.80 0.54
F -2.87 -1.58 -0.02
F -1.58 -1.37 1.69
F -2.50 0.36 0.81
H 1.45 -1.09 -1.33
H 0.70 0.32 -2.08
H 2.07 0.54 -0.94
H 1.21 1.15 1.11
Br 3.41 2.10 0.74

Transition state (Å), 20 kcal/mol above it:
C 0.65 0.22 -0.13
C 1.18 -0.20 -1.42
N 0.71 0.79 0.89
O -1.03 -0.84 -0.49
C -1.92 -0.87 0.41
F -3.02 -1.62 0.07
F -1.51 -1.40 1.61
F -2.44 0.36 0.75
H 1.24 -1.28 -1.45
H 0.50 0.13 -2.20
H 2.16 0.26 -1.54
H 1.42 1.46 1.44
Br 2.82 2.53 2.09

Product (Å), at 6 kcal/mol:
C 0.99 0.96 0.96
C -0.01 0.11 0.32
N 1.77 1.63 1.47
O -0.29 -1.41 -2.32
C -1.37 -1.80 -1.90
F -2.11 -2.64 -2.73
F -1.35 -2.53 -0.69
F -2.32 -0.79 -1.59
H -0.19 -0.77 0.92
H -0.94 0.66 0.20
H 0.31 -0.22 -0.67
H 2.77 2.73 2.57
Br 3.49 3.60 3.48

Changing bonds at start, saddle and product (Å; atoms numbered as listed): C1–O4 1.42, 2.02, 4.24; N3–H12 1.03, 1.12, 1.85; H12–Br13 2.43, 1.88, 1.45


CC(=O)CCC(=N)CO → C=C1CCC(N)(CO)O1

Reactant (Å):
C 0.91 -0.23 -0.77
C -0.54 0.04 -1.03
N 1.27 -1.05 0.13
C 1.88 0.55 -1.63
O 3.22 0.15 -1.49
C -1.41 -0.33 0.16
C -1.11 0.55 1.36
C -1.53 0.02 2.70
O -0.57 1.63 1.23
H -0.85 -0.53 -1.91
H -0.67 1.09 -1.27
H 2.29 -1.09 0.16
H 1.55 0.51 -2.68
H 1.83 1.59 -1.32
H 3.34 -0.68 -1.96
H -1.26 -1.37 0.45
H -2.47 -0.21 -0.07
H -1.48 0.81 3.45
H -2.53 -0.40 2.66
H -0.85 -0.78 2.97

Transition state (Å), 41 kcal/mol above it:
C 0.63 -0.15 -0.55
C -0.77 -0.13 -1.08
N 0.95 -0.91 0.45
C 1.68 0.66 -1.24
O 2.98 0.41 -0.76
C -1.83 -0.09 0.05
C -1.12 0.56 1.23
C -0.93 -0.24 2.36
O -0.48 1.60 0.95
H -0.90 -1.01 -1.71
H -0.86 0.75 -1.72
H 1.92 -0.79 0.74
H 1.61 0.50 -2.32
H 1.44 1.71 -1.04
H 3.38 -0.28 -1.29
H -2.19 -1.08 0.29
H -2.67 0.52 -0.28
H -0.41 0.19 3.21
H -1.62 -1.05 2.55
H 0.18 -0.93 1.31

Product (Å), at 4 kcal/mol:
C 0.62 -0.04 -0.35
C -0.75 -0.20 -1.00
N 1.29 -1.31 -0.22
C 1.53 0.92 -1.12
O 2.87 0.87 -0.69
C -1.64 -0.50 0.20
C -0.96 0.26 1.30
C -1.45 0.63 2.48
O 0.33 0.55 0.93
H -0.74 -0.97 -1.77
H -1.03 0.75 -1.46
H 2.05 -1.20 0.44
H 1.44 0.68 -2.18
H 1.18 1.94 -0.95
H 3.25 0.05 -1.03
H -1.65 -1.57 0.42
H -2.67 -0.19 0.07
H -0.85 1.17 3.19
H -2.48 0.40 2.72
H 0.67 -2.01 0.15

Bond lengths, start to saddle to product (Å; atoms in order): C8–H20 1.09, 1.67, 4.11; C1–O9 3.11, 2.56, 1.45; N3–H20 3.56, 1.15, 1.01